Calculated barriers (gas phase, electronic energies; closed-shell steps only; from a machine-learned potential)

**C[C@@H](C=S)C[C@H](C)S**
→ C[C@H]1C[C@@H](C)[C@@H](S)S1: barrier 27.2 ± 0.6 kcal/mol
→ C/C=C\S.C=C(C)S: barrier 49.1 ± 0.6 kcal/mol
→ C/C=C\C(C)S.C=S: barrier 60.2 ± 0.6 kcal/mol
→ C[C@@H]1C[C@@H](S)C[C@@H]1S: barrier 64.7 ± 0.6 kcal/mol
→ C/C(=C/S)CC(C)S: barrier 65.2 ± 0.6 kcal/mol  ([1,3] hydrogen shift)
→ C[C@H]1C[C@@H](C)C(=S)S1.[H][H]: barrier 67.3 ± 0.6 kcal/mol  (loss of hydrogen)
→ C=CCC(C)C=S.S: barrier 71.7 ± 0.6 kcal/mol  (loss of hydrogen sulfide)


**CCN1CCOCC1=O**
→ C=C.OC1=NCCOC1: barrier 63.2 ± 0.6 kcal/mol  (loss of ethylene)
→ CC[NH+]1CCOC=C1[O-]: barrier 84.7 ± 0.6 kcal/mol  (hydrogen shift)
→ C=COC/C(O)=N/CC: barrier 87.9 ± 0.7 kcal/mol
→ CC/N=C/COCC=O: barrier 91.1 ± 0.6 kcal/mol
→ CCN(CC)C(=O)C=O: barrier 91.5 ± 2.1 kcal/mol
→ CCN(CC=O)C(C)=O: barrier 92.3 ± 2.1 kcal/mol
→ CCN1COCCC1=O: barrier 92.9 ± 2.1 kcal/mol
→ C=COCC(=O)NCC: barrier 97.2 ± 0.6 kcal/mol
→ C=NCCOCC(C)=O: barrier 106.0 ± 0.6 kcal/mol
→ CCN1CCOC1.[C-]#[O+]: barrier 107.5 ± 2.1 kcal/mol  (loss of carbon monoxide)


**CC[C@@H]1C=C[C@@H](C(C)(C)C)C=C1**
→ CC[C@H]1[C@@H]2C=C(C(C)(C)C)C[C@@H]21: barrier 66.6 ± 0.5 kcal/mol